Lowest calculated barriers found (gas phase, electronic energies; reactants and products apart; closed-shell steps only)

{
  "reactant": "C=C(/C=C(/F)Cl)OBr",
  "reactions_kcal_mol": [
    {
      "product": "O=C(/C=C(/F)Cl)CBr",
      "reaction_energy": -45,
      "barrier": 17,
      "error": 2,
      "type": "[1,3] shift of a group"
    },
    {
      "product": "FC1(Cl)C=C(OBr)C1",
      "reaction_energy": -2,
      "barrier": 40,
      "error": 1,
      "type": "ring closure (ring of 4)"
    }
  ]
}
{
  "reactant": "C[C@@]12C[C@@]1(Cl)[C@H]2F",
  "reactions_kcal_mol": [
    {
      "product": "C=C(Cl)/C(C)=C/F",
      "reaction_energy": -26,
      "barrier": 44,
      "error": 1
    },
    {
      "product": "CC1(F)C=C(Cl)C1",
      "reaction_energy": -21,
      "barrier": 46,
      "error": 1
    },
    {
      "product": "C=C(C)/C(Cl)=C/F",
      "reaction_energy": -23,
      "barrier": 52,
      "error": 2
    },
    {
      "product": "CC1(Cl)C/C1=C\\F",
      "reaction_energy": -4,
      "barrier": 63,
      "error": 2
    }
  ]
}
{
  "reactant": "CC(F)CCCC(C)(C)O",
  "reactions_kcal_mol": [
    {
      "product": "C/C=C\\CCC(C)(C)O.F",
      "reaction_energy": 16,
      "barrier": 63,
      "error": 1,
      "type": "loss of hydrogen fluoride"
    },
    {
      "product": "C=C(C)CCCC(C)F.O",
      "reaction_energy": 16,
      "barrier": 68,
      "error": 1,
      "type": "loss of water"
    },
    {
      "product": "CC(C)=CCCC(C)F.O",
      "reaction_energy": 14,
      "barrier": 70,
      "error": 1,
      "type": "loss of water"
    },
    {
      "product": "C.CC(=O)CCCC(C)F",
      "reaction_energy": 7,
      "barrier": 87,
      "error": 1,
      "type": "loss of methane"
    },
    {
      "product": "CC(C)=O.CCCC(C)F",
      "reaction_energy": 9,
      "barrier": 89,
      "error": 1,
      "type": "loss of acetone"
    }
  ]
}
{
  "reactant": "CC(C#CO)C(C)(C)N",
  "reactions_kcal_mol": [
    {
      "product": "CC(C=C=O)C(C)(C)N",
      "reaction_energy": -29,
      "barrier": 22,
      "error": 1,
      "type": "[1,3] hydrogen shift"
    },
    {
      "product": "CC(C)=N.CC=C=CO",
      "reaction_energy": 9,
      "barrier": 48,
      "error": 1
    },
    {
      "product": "C[C@@H]1C=C(O)C[C@@]1(C)N",
      "reaction_energy": -40,
      "barrier": 70,
      "error": 2
    },
    {
      "product": "C=C(C)C(C)C#CO.N",
      "reaction_energy": 18,
      "barrier": 71,
      "error": 1,
      "type": "loss of ammonia"
    }
  ]
}
{
  "reactant": "C#N.COc1ccc(CC(=O)Cl)cc1",
  "reactions_kcal_mol": [
    {
      "product": "COC1=C[C@@H]2C=N[C@H]1C=C2CC(=O)Cl",
      "reaction_energy": 21,
      "barrier": 44,
      "error": 1,
      "type": "[4+2] cycloaddition"
    },
    {
      "product": "CO[C@]12C=C[C@](CC(=O)Cl)(C=C1)N=C2",
      "reaction_energy": 26,
      "barrier": 45,
      "error": 1,
      "type": "[4+2] cycloaddition"
    },
    {
      "product": "COC1=C=CC(CC(=O)Cl)=CC1C=N",
      "reaction_energy": 62,
      "barrier": 97,
      "error": 1,
      "type": "addition"
    },
    {
      "product": "COC1=CC(C=N)C(CC(=O)Cl)=C=C1",
      "reaction_energy": 65,
      "barrier": 101,
      "error": 1,
      "type": "addition"
    }
  ]
}
{
  "reactant": "CC(=O)Cl.O",
  "reactions_kcal_mol": [
    {
      "product": "CC(=O)O.Cl",
      "reaction_energy": -9,
      "barrier": 22,
      "error": 1
    },
    {
      "product": "CC(O)(O)Cl",
      "reaction_energy": -4,
      "barrier": 40,
      "error": 1,
      "type": "addition"
    }
  ]
}
{
  "reactant": "O.O=C(Cl)C[N+](=O)[O-]",
  "reactions_kcal_mol": [
    {
      "product": "Cl.O=C(CO)[N+](=O)[O-]",
      "reaction_energy": 11,
      "barrier": 61,
      "error": 1
    }
  ]
}
{
  "reactant": "CC(Cl)C1=NC1.N=c1oosc(=N)oo1",
  "reactions_kcal_mol": [
    {
      "product": "C/N=C(\\N=c1\\oosc(=N)oo1)C(C)Cl",
      "reaction_energy": -40,
      "barrier": 61,
      "error": 1
    }
  ]
}
{
  "reactant": "C1=NCPC1.N=C1C=CC1O",
  "reactions_kcal_mol": [
    {
      "product": "N=C1C[C@@H]([C@H]2CPC=N2)[C@H]1O",
      "reaction_energy": -29,
      "barrier": 28,
      "error": 1,
      "type": "addition"
    },
    {
      "product": "N=C1[C@H](O)C[C@@H]1[C@H]1CPC=N1",
      "reaction_energy": -30,
      "barrier": 32,
      "error": 1,
      "type": "addition"
    },
    {
      "product": "N=C1[C@@H](O)C[C@@H]1[C@@H]1CPC=N1",
      "reaction_energy": -28,
      "barrier": 32,
      "error": 1,
      "type": "addition"
    },
    {
      "product": "N=C1C[C@@H]([C@@H]2CPC=N2)[C@@H]1O",
      "reaction_energy": -30,
      "barrier": 35,
      "error": 1,
      "type": "addition"
    },
    {
      "product": "N[C@@]1([C@H]2CPC=N2)C=C[C@H]1O",
      "reaction_energy": -21,
      "barrier": 39,
      "error": 1,
      "type": "addition"
    },
    {
      "product": "OC1=CC=C1NC1CPCN1",
      "reaction_energy": 22,
      "barrier": 50,
      "error": 1,
      "type": "addition"
    }
  ]
}
{
  "reactant": "CC(=O)O.O=C(Cl)CCO",
  "reactions_kcal_mol": [
    {
      "product": "CC(=O)OC(O)(Cl)CCO",
      "reaction_energy": -3,
      "barrier": 15,
      "error": 1,
      "type": "addition"
    },
    {
      "product": "CC(O)(O)OCCC(=O)Cl",
      "reaction_energy": 3,
      "barrier": 40,
      "error": 1,
      "type": "addition"
    },
    {
      "product": "C=C(O)OC(O)(Cl)CCO",
      "reaction_energy": 27,
      "barrier": 45,
      "error": 1,
      "type": "addition"
    }
  ]
}
{
  "reactant": "CBB1ONC1=S",
  "reactions_kcal_mol": [
    {
      "product": "CBOB1SC1=N",
      "reaction_energy": -98,
      "barrier": 18,
      "error": 1
    },
    {
      "product": "CBOB([S-])C#[NH+]",
      "reaction_energy": -98,
      "barrier": 19,
      "error": 1
    },
    {
      "product": "C[BH-](B=O)C1=[S+]N1",
      "reaction_energy": -29,
      "barrier": 30,
      "error": 1
    }
  ]
}
{
  "reactant": "CCSN[SiH3].ClC1C=CO1",
  "reactions_kcal_mol": [
    {
      "product": "CCSN([SiH3])[C@@H]1C[C@H](Cl)O1",
      "reaction_energy": -36,
      "barrier": 41,
      "error": 1,
      "type": "addition"
    },
    {
      "product": "CCSN[SiH2][C@@H]1CO[C@H]1Cl",
      "reaction_energy": -40,
      "barrier": 43,
      "error": 1,
      "type": "addition"
    },
    {
      "product": "CCSN([SiH3])/C=C\\C(O)Cl",
      "reaction_energy": -38,
      "barrier": 56,
      "error": 1
    }
  ]
}